Calculated reaction path (gas phase, no zero-point energy; machine-learned potential, ±2 kJ/mol)

C=C/C=C\CF → C/C=C\C=C\F ([1,5] hydrogen shift)

13
reactant, positions in Å
C 0.500 -0.830 1.604
C 0.557 -1.368 0.380
C 0.616 -0.630 -0.881
C 0.018 0.537 -1.157
C -0.858 1.320 -0.243
F -1.828 1.970 -0.997
H 0.455 -1.458 2.482
H 0.532 0.238 1.761
H 0.589 -2.448 0.292
H 1.184 -1.100 -1.675
H 0.148 0.976 -2.139
H -0.302 2.093 0.290
H -1.364 0.682 0.482

13
transition state, 144 kJ/mol above the reactant
C 0.112 -0.553 1.404
C 0.680 -1.224 0.302
C 0.768 -0.601 -0.937
C 0.033 0.547 -1.204
C -0.684 1.257 -0.214
F -1.770 1.930 -0.701
H -0.248 -1.161 2.227
H 0.586 0.363 1.740
H 0.827 -2.296 0.339
H 1.195 -1.138 -1.773
H -0.221 0.772 -2.233
H -0.188 1.874 0.525
H -0.841 0.214 0.724

13
product, -9 kJ/mol relative to the reactant
C -0.076 -0.672 1.542
C 0.705 -1.090 0.336
C 0.594 -0.596 -0.904
C -0.276 0.495 -1.349
C -0.467 1.615 -0.659
F -1.264 2.590 -1.123
H -0.313 -1.539 2.158
H 0.495 0.017 2.167
H 1.421 -1.890 0.483
H 1.198 -1.050 -1.681
H -0.754 0.413 -2.317
H -0.012 1.865 0.286
H -1.005 -0.178 1.263

Changing bonds at start, saddle and product (Å; atoms numbered as listed): C5–H13 1.09, 1.41, 2.68; C1–H13 2.65, 1.40, 1.09


NC1=NCC1(N)S → NC1=NCC1([NH3+])[S-] ([1,3] hydrogen shift)

14
reactant, positions in Å
N -1.395 1.593 0.013
C -0.855 0.382 0.314
N -1.226 -0.500 1.179
C -0.043 -1.351 0.845
C 0.398 -0.276 -0.199
N 1.603 0.497 -0.027
S 0.324 -0.933 -1.884
H -2.344 1.733 0.317
H -1.181 1.958 -0.899
H 0.656 -1.462 1.673
H -0.316 -2.328 0.447
H 2.416 -0.075 -0.215
H 1.665 0.844 0.923
H 0.688 0.208 -2.482

14
transition state, 127 kJ/mol above the reactant
N -1.497 1.497 0.091
C -0.895 0.306 0.367
N -1.081 -0.553 1.313
C 0.030 -1.402 0.768
C 0.250 -0.344 -0.345
N 1.543 0.435 -0.308
S 0.197 -0.663 -2.119
H -2.367 1.653 0.576
H -1.542 1.697 -0.897
H 0.857 -1.533 1.469
H -0.314 -2.366 0.402
H 2.282 -0.067 0.174
H 1.441 1.365 0.090
H 1.487 0.264 -1.576

14
product, 79 kJ/mol relative to the reactant
N -1.493 1.493 -0.199
C -0.900 0.353 0.250
N -1.071 -0.356 1.316
C -0.013 -1.318 0.857
C 0.210 -0.425 -0.400
N 1.533 0.366 -0.226
S 0.141 -0.930 -2.068
H -2.367 1.721 0.247
H -1.537 1.520 -1.210
H 0.826 -1.418 1.551
H -0.412 -2.296 0.606
H 2.273 -0.268 -0.525
H 1.699 0.724 0.715
H 1.504 1.122 -0.909

Changing bonds at start, saddle and product (Å; atoms numbered as listed): S7–H14 1.34, 1.68, 2.72; N6–H14 2.64, 1.28, 1.02


C=CC(OC(=O)CN)C(F)(F)F → NCC(=O)OC/C=C\C(F)(F)F ([3,3] sigmatropic shift)

20
reactant, positions in Å
C -0.762 -1.126 -2.610
C -0.712 -1.226 -1.286
C 0.516 -1.164 -0.425
O 0.276 -0.590 0.863
C -0.319 0.627 0.945
O -0.661 1.282 0.003
C -0.490 1.016 2.400
C 1.753 -0.539 -1.071
F 2.210 -1.364 -2.024
F 2.722 -0.397 -0.166
F 1.548 0.646 -1.630
N -1.037 2.334 2.616
H -1.705 -1.239 -3.121
H 0.109 -0.927 -3.215
H -1.616 -1.428 -0.723
H 0.828 -2.179 -0.178
H 0.483 0.929 2.884
H -1.127 0.265 2.867
H -1.915 2.425 2.122
H -0.423 3.030 2.216

20
transition state, 185 kJ/mol above the reactant
C -0.960 -0.571 -1.679
C -0.374 -1.693 -1.092
C 0.853 -1.488 -0.472
O 0.581 -0.221 0.846
C -0.504 0.439 0.758
O -1.172 0.654 -0.296
C -1.020 1.087 2.029
C 2.018 -0.760 -1.108
F 2.478 -1.486 -2.135
F 3.018 -0.619 -0.243
F 1.722 0.453 -1.579
N -0.923 2.542 1.995
H -2.006 -0.606 -1.944
H -0.368 0.116 -2.261
H -1.014 -2.451 -0.665
H 1.221 -2.255 0.197
H -0.449 0.707 2.872
H -2.066 0.809 2.154
H -1.401 2.896 1.176
H 0.045 2.821 1.915

20
product, -18 kJ/mol relative to the reactant
C -0.407 -0.226 -1.047
C 0.332 -1.399 -0.474
C 1.451 -1.966 -0.916
O 0.300 1.327 0.961
C -0.863 1.026 0.882
O -1.371 0.255 -0.099
C -1.935 1.419 1.877
C 2.255 -1.532 -2.094
F 2.550 -2.579 -2.874
F 3.419 -0.990 -1.716
F 1.630 -0.631 -2.862
N -1.567 2.476 2.791
H -0.996 -0.525 -1.911
H 0.263 0.580 -1.326
H -0.140 -1.845 0.393
H 1.876 -2.818 -0.406
H -2.177 0.517 2.444
H -2.839 1.688 1.334
H -1.421 3.337 2.282
H -0.683 2.257 3.229

Bond lengths, start to saddle to product (Å; atoms in order): C3–O4 1.43, 1.85, 3.96; C1–O6 3.55, 1.86, 1.44